Computed activation energies (gas phase, no zero-point energy; relative to separate molecules; closed-shell steps only; from a machine-learned potential)

reactant: C=C=CC(C)CNC
product: C#CC.C=CCNC
barrier: 60 ± 1 kcal/mol

reactant: C=C=CC(C)CNC
product: C=C[C@@H]1C[C@@H]1CNC
barrier: 60 ± 2 kcal/mol

reactant: C=C=CC(C)CNC
product: C#C[C@@H](C)[C@@H](C)NC
barrier: 101 ± 1 kcal/mol

reactant: C=C=CC(C)CNC
product: C=C=CCC.C=NC
barrier: 102 ± 1 kcal/mol

reactant: C=C=CC(C)CNC
product: CC1C=CCN(C)C1
barrier: 105 ± 1 kcal/mol

* * *

reactant: C1SC2=C1NN2.C=C(N)CSC
product: CSCC(C)(N)N1NC2=C1CS2
barrier: 37 ± 1 kcal/mol